Easiest reactions found, calculated (gas phase, electronic energies; reactants and products apart; closed-shell steps only; ±3 kJ/mol)

{
 "reactant": "C[C@@](N)(CN)[C@@](O)(C=O)CO",
 "reactions_kj_mol": [
  {
   "product": "CC(=N)CN.O/C=C(/O)CO",
   "reaction_energy": 115,
   "barrier": 147
  },
  {
   "product": "C=O.CC(N)(CN)/C(O)=C/O",
   "reaction_energy": 89,
   "barrier": 161,
   "type": "loss of formaldehyde"
  },
  {
   "product": "C[C@@](N)(CN)[C@@]1(CO)O[C@H]1O",
   "reaction_energy": 44,
   "barrier": 219
  },
  {
   "product": "CC(N)CN.O=C=C(O)CO",
   "reaction_energy": 156,
   "barrier": 288
  },
  {
   "product": "C[C@@]([NH3+])([CH-]N)[C@@](O)(C=O)CO",
   "reaction_energy": 242,
   "barrier": 316,
   "type": "[1,3] hydrogen shift"
  }
 ]
}

{
 "reactant": "C/C=C(\\O)C(N)CC",
 "reactions_kj_mol": [
  {
   "product": "CCC(=O)C(N)CC",
   "reaction_energy": -30,
   "barrier": 276,
   "type": "[1,3] hydrogen shift"
  },
  {
   "product": "C=CC(=O)C(N)CC.[H][H]",
   "reaction_energy": 123,
   "barrier": 286,
   "type": "loss of hydrogen"
  },
  {
   "product": "CC[C@@H]1N[C@]1(O)CC",
   "reaction_energy": 56,
   "barrier": 317
  },
  {
   "product": "C#CC.CCC=N.O",
   "reaction_energy": 214,
   "barrier": 390
  },
  {
   "product": "CC=C=O.CCCN",
   "reaction_energy": 101,
   "barrier": 400
  }
 ]
}

{
 "reactant": "C=C(C)C(=S)S.C=N/N=C/O",
 "reactions_kj_mol": [
  {
   "product": "C=NN1CC(C)=C(S)SC1O",
   "reaction_energy": -69,
   "barrier": 70,
   "type": "[4+2] cycloaddition"
  },
  {
   "product": "C=NN(C=O)CC(C)C(=S)S",
   "reaction_energy": -103,
   "barrier": 81,
   "type": "addition"
  },
  {
   "product": "C=NN1SC(S)=C(C)CC1O",
   "reaction_energy": -64,
   "barrier": 104,
   "type": "[4+2] cycloaddition"
  },
  {
   "product": "C=C(C)C(=S)SN(C)/N=C/O",
   "reaction_energy": -21,
   "barrier": 129,
   "type": "addition"
  },
  {
   "product": "C=NN(CO)CC(=C)C(=S)S",
   "reaction_energy": 1,
   "barrier": 165,
   "type": "addition"
  }
 ]
}

{
 "reactant": "O=C(Cl)CC1=CNN1",
 "reactions_kj_mol": [
  {
   "product": "N=CC(=N)CC(=O)Cl",
   "reaction_energy": -172,
   "barrier": 122,
   "type": "ring opening"
  },
  {
   "product": "O=C(Cl)CC1=[NH+][N-]C1",
   "reaction_energy": 74,
   "barrier": 187,
   "type": "[1,2] hydrogen shift"
  },
  {
   "product": "O=C(Cl)CC1C=[NH+][N-]1",
   "reaction_energy": 76,
   "barrier": 188,
   "type": "[1,2] hydrogen shift"
  },
  {
   "product": "Cl.O=C=CC1=CNN1",
   "reaction_energy": 112,
   "barrier": 200,
   "type": "loss of hydrogen chloride"
  },
  {
   "product": "O[C@@]1(Cl)CC2=NN[C@H]21",
   "reaction_energy": 147,
   "barrier": 232
  }
 ]
}